Isomers, calculated energies in kJ/mol (gas phase, electronic energies; best shapes found; from a machine-learned potential)

CC(C)C1=NCNN1C  0
C=NN/C(=N/C)C(C)C  38 ± 3
C=NC1(C(C)C)NN1C  111 ± 3

---

CO/C(=C/CN)C(=O)F  0
NC/C=C1/OCC1(O)F  46 ± 3
COC(/C=C/N)=C(/O)F  73 ± 3
CO/C(=[C-]/C[NH3+])C(=O)F  225 ± 3

---

C=C1C[C@@](C)(F)C[C@@H]1N  0
C=C(F)CC(=C)C(C)N  84 ± 3
C[C@@H](N)[C@]12CC[C@@]1(F)C2  136 ± 3

---

CC1=CC(SNN)=C(N)C1  0
CC1C=C(SNN)C(=N)C1  20 ± 3
CC1C=C(N)C(SNN)=C1  25 ± 3
CC1=CC(N)C(SNN)=C1  37 ± 3
C[C@@H]1C=C2SN(N)[C@@]2(N)C1  91 ± 3

---

FCC1CCCCC1  0
CC[C@@H]1C[C@@H](C)[C@@H]1F  83 ± 2
C[C@@H]1[C@@H](CF)C[C@@H]1C  93 ± 2
C[C@@H]1[C@H](CF)C[C@H]1C  94 ± 2
C=CCC(CC)CF  95 ± 2

---

CC1(NO)CCCCC(=S)C1  0
C=CC[C@@]1(C)C[C@H](S)CN1O  48 ± 3
C=CCC(C)(CC(=C)S)NO  98 ± 3

---

CC1(C)C=C(F)SCC1  0
C=CC(C)(C)CC(F)=S  55 ± 3
C=CSC(F)C=C(C)C  90 ± 3
C=CC(C)(C)/C=C(/F)S  102 ± 3

---

N=C/C=C(/O)C(=O)[SiH3]  0
OC1=C([SiH3])ON=CC1  115 ± 2
OC1=CCN2OC12[SiH3]  186 ± 2
[NH+]#CC/C(O)=C(\[O-])[SiH3]  194 ± 9

---

C/N=C(/C(C)CCl)N(C)P  0
CN/C(=C(\C)CCl)N(C)P  14 ± 3
CN/C(C(C)CCl)=[N+](\C)[PH-]  75 ± 3

---

N/C=N/C=C/CCCO  0
N/C=N/C=C\CCCO  2 ± 3
N/C=N\C=C\CCCO  6 ± 3
NC/N=C\C1CCCO1  29 ± 3
NC/N=C\C=C/CCO  57 ± 3
C=CCC(O)/C=N\CN  67 ± 3
NCN=C=CCCCO  85 ± 3
C=CCO/C=C\NCN  108 ± 3